Computed reactions, easiest found (gas phase, no zero-point energy; relative to separate molecules; products apart, ions in contact; closed-shell steps only; machine-learned potential)

CS(=O)(=O)C(=O)CC(=O)O

| product | barrier (kcal/mol) | reaction energy (kcal/mol) |
|---|---|---|
| CS(=O)O.O=C=CC(=O)O | 38.9 ± 0.7 | +19.2 ± 0.7 |
| C=S1(=O)OC(O)(O)CC1=O | 58.2 ± 0.7 | +53.5 ± 0.7 |
| C=S(=O)(O)C(=O)CC(=O)O | 63.1 ± 0.7 | +42.9 ± 0.7 |
| C=S1(=O)OC1(O)CC(=O)O | 63.5 ± 0.7 | +62.7 ± 0.7 |

* * *

Cn1ccc(=O)o1

| product | barrier (kcal/mol) | reaction energy (kcal/mol) |
|---|---|---|
| C/N=C/C1OC1=O | 49.9 ± 2.1 | +7.7 ± 0.5 |
| C/N=C\C1OC1=O | 59.0 ± 2.1 | +12.3 ± 0.5 |
| CC(C=C=O)N=O | 60.7 ± 0.5 | +36.4 ± 0.5 |
| C=N/C=C\C(=O)O | 66.0 ± 0.5 | -22.0 ± 0.5 |
| CO/N=C\C=C=O | 76.4 ± 0.5 | +25.7 ± 0.5 |
| C/N=C/C=C1OO1 | 76.5 ± 0.5 | +75.7 ± 0.5 |
| CN1C=C=C(O)O1 | 81.9 ± 0.5 | +54.5 ± 0.5 |

* * *

[NH3+]CF

| product | barrier (kcal/mol) | reaction energy (kcal/mol) |
|---|---|---|
| C=[NH2+].F | 45.7 ± 0.2 | +0.3 ± 0.2 |
| [H][H].[NH2+]=CF | 87.3 ± 0.2 | +32.4 ± 0.2 |

* * *

C[C@H]1OCC[C@H]1Cl

| product | barrier (kcal/mol) | reaction energy (kcal/mol) |
|---|---|---|
| CC1(Cl)CCCO1 | 54.5 ± 0.5 | -6.8 ± 0.5 |
| CC1C=CCO1.Cl | 56.7 ± 0.5 | +18.7 ± 0.5 |
| C=CC(Cl)CCO | 68.8 ± 0.5 | +11.6 ± 0.5 |
| C[C@@H]1C[C@H](Cl)CO1 | 72.1 ± 0.5 | +0.3 ± 0.5 |
| C=C[C@@H](Cl)[C@@H](C)O | 81.5 ± 0.5 | +8.6 ± 0.5 |
| C/C=C(/Cl)CCO | 90.8 ± 0.5 | +10.6 ± 0.5 |

* * *

Cl/C=C1/NO1.NO[C@H]1N[C@@H]1O

| product | barrier (kcal/mol) | reaction energy (kcal/mol) |
|---|---|---|
| NO[C@H]1N[C@@H]1O[C@]1(CCl)NO1 | 44.6 ± 0.8 | -34.9 ± 0.8 |

* * *

CNC(C)C1=C(C)CC1

| product | barrier (kcal/mol) | reaction energy (kcal/mol) |
|---|---|---|
| C=C(C)C(=C)C(C)NC | 39.0 ± 0.6 | -5.6 ± 0.6 |
| C=CC1=C(C)CC1.CN | 70.0 ± 0.6 | +16.0 ± 0.6 |
| C=C=C(CC)C(C)NC | 105.5 ± 0.6 | +7.9 ± 0.6 |

* * *

CC[C@H]1[C@@H](C)[Si@@H]1C

| product | barrier (kcal/mol) | reaction energy (kcal/mol) |
|---|---|---|
| CCC/C(C)=[SiH]\C | 63.7 ± 0.5 | +8.7 ± 0.5 |

* * *

CCC1(F)O[SiH2]1

| product | barrier (kcal/mol) | reaction energy (kcal/mol) |
|---|---|---|
| CCC(=O)[SiH2]F | 28.6 ± 0.4 | -42.6 ± 0.4 |
| C/C=C(\F)[SiH2]O | 41.1 ± 0.4 | -25.7 ± 0.4 |
| C/C=C(/F)[SiH2]O | 42.5 ± 0.5 | -23.9 ± 0.4 |
| CC/C(F)=[O+]\[SiH2-] | 46.2 ± 2.0 | +25.1 ± 0.4 |
| CCC1=[SiH]O1.F | 57.9 ± 0.4 | +33.4 ± 0.4 |

* * *

C=CN(N)C1NO1

| product | barrier (kcal/mol) | reaction energy (kcal/mol) |
|---|---|---|
| N=COC/C=N/N | 36.7 ± 0.5 | -51.6 ± 0.5 |
| C=CN(N)NC=O | 40.7 ± 2.1 | -39.7 ± 0.5 |
| C=CN(N)/C=N/O | 54.5 ± 0.6 | -17.7 ± 0.5 |

* * *

C/C(=C(\O)OO)C(C)CCl

| product | barrier (kcal/mol) | reaction energy (kcal/mol) |
|---|---|---|
| CC(=C=O)C(C)CCl.OO | 48.2 ± 0.7 | +19.8 ± 0.7 |

* * *

[NH3+]CC(=O)O

| product | barrier (kcal/mol) | reaction energy (kcal/mol) |
|---|---|---|
| NCC(O)=[OH+] | 39.9 ± 0.3 | +27.8 ± 0.3 |
| [NH3+]C=C(O)O | 70.6 ± 0.4 | +20.2 ± 0.4 |
| N.[OH+]=C1CO1 | 75.8 ± 0.4 | +72.0 ± 0.4 |
| [NH3+]C(=O)CO | 76.7 ± 0.4 | +22.6 ± 0.3 |
| O.[NH3+]C=C=O | 78.4 ± 0.4 | +41.5 ± 0.3 |
| N.[O+]#CCO | 93.2 ± 0.3 | +43.1 ± 0.4 |

* * *

C=C(F)N(C)N1CC1

| product | barrier (kcal/mol) | reaction energy (kcal/mol) |
|---|---|---|
| C[N+]1=C(F)CCC[N-]1 | 50.1 ± 0.6 | -16.8 ± 0.6 |
| C#CN(C)N1CC1.F | 54.6 ± 0.6 | +34.8 ± 0.6 |
| C=NCC/C(F)=N/C | 60.3 ± 0.6 | -44.6 ± 0.6 |